Easiest reactions found, calculated (gas phase, electronic energies; products apart; closed-shell steps only; machine-learned potential)

product, barrier, reaction energy (kcal/mol)

Reactions of COCC(N)(N)CO
COCC(=N)CO.N	57 ± 1	13 ± 1
CO[CH-]C(N)([NH3+])CO	72 ± 1	62 ± 1
C=O.COCC(N)N	96 ± 1	24 ± 1
COC1CC1(N)N.O	101 ± 2	23 ± 1

* * *

Reactions of C1CC2=C(C1)SCN=N2
C=N/N=C1/CCCC1=S	23 ± 1	12 ± 1
[CH-]1N=NC2CCCC2=[S+]1	37 ± 1	19 ± 1
C1=NN=C2CCCC2S1	47 ± 1	-8 ± 1

* * *

Reactions of CC=C=C1CC(Cl)O1
C/C=C1\C(=O)CC1Cl	51 ± 2	-33 ± 1
CC=C=C1C=CO1.Cl	51 ± 1	28 ± 1
C=C=C=CC.O=CCl	57 ± 1	10 ± 1
C=CC#COC(C)Cl	79 ± 1	7 ± 1